Calculated reaction energies (electronic energies, gas phase)

{
 "reactant": "S=C(Cl)N1CCCCN1",
 "reactions_kj_mol": [
  {
   "product": "N=CCCC/N=C(\\S)Cl",
   "reaction_energy": 0,
   "error": 3
  },
  {
   "product": "N=CCCC/N=C(/S)Cl",
   "reaction_energy": -7,
   "error": 3
  },
  {
   "product": "Cl/C1=N\\CCCCNS1",
   "reaction_energy": 25,
   "error": 3,
   "type": "[1,3] shift of a group"
  },
  {
   "product": "NC1CCCN1C(=S)Cl",
   "reaction_energy": -110,
   "error": 3
  },
  {
   "product": "S=C(Cl)[NH+]1CCC[CH-]N1",
   "reaction_energy": 333,
   "error": 9,
   "type": "hydrogen shift"
  },
  {
   "product": "S=C=NNCCCCCl",
   "reaction_energy": 47,
   "error": 3
  },
  {
   "product": "C=NN(CCC)C(=S)Cl",
   "reaction_energy": 74,
   "error": 3
  }
 ]
}